Calculated reactions (gas phase, no zero-point energy; products apart; closed-shell steps only)

COC(C)(C)/[CH:2]=C/C(Cl)=[CH2:1] → COC(C)(C)[CH:2]1C=C(Cl)[CH2:1]1 (ring closure (ring of 4)): formed C1–C2; barrier 184 ± 3 kJ/mol, ΔE = +40 ± 3 kJ/mol

C=C(Cl)/[CH:1]=C/[C:2](C)(C)[O:3][CH3:4] → C=C(Cl)[CH2:1]C=[C:2](C)C.[O:3]=[CH2:4] (loss of formaldehyde): broken C2–O3, C4–H5; formed C1–H5; barrier 205 ± 3 kJ/mol, ΔE = +55 ± 3 kJ/mol

C=C(Cl)/C=[CH:1]/[C:2](C)(C)[O:3]C → C=C(Cl)C=[C:1]=[C:2](C)C.C[OH:3] (loss of methanol): broken C1–H4, C2–O3; formed O3–H4; barrier 312 ± 3 kJ/mol, ΔE = +118 ± 3 kJ/mol

C=[C:1]([Cl:2])/[CH:3]=C/C(C)(C)OC → C=[C:1]=[C:3]=CC(C)(C)OC.[ClH:2] (loss of hydrogen chloride): broken C1–Cl2, C3–H4; formed Cl2–H4; barrier 317 ± 3 kJ/mol, ΔE = +166 ± 3 kJ/mol

C[C@H]([C@@](C)(CN)[NH2:3])[C:2]#[CH:1] → C[C@@H]1[C@@](C)(CN)[NH:3][C:2]1=[CH2:1] (rearrangement): broken N3–H4; formed C1–H4, C2–N3; barrier 296 ± 3 kJ/mol, ΔE = -48 ± 3 kJ/mol

C#C[C@H](C)[C@:1](CN)([CH3:2])[NH2:3] → C#CC(C)[C:1](CN)=[CH2:2].[NH3:3] (loss of ammonia): broken C1–N3, C2–H4; formed N3–H4; barrier 323 ± 3 kJ/mol, ΔE = +75 ± 3 kJ/mol

C[C@H]([C@](C)(N)C[NH2:3])[C:2]#[CH:1] → C[C@@H]1[C@](C)(N)C[NH:3][C:2]1=[CH2:1] (rearrangement): broken N3–H4; formed C1–H4, C2–N3; barrier 340 ± 3 kJ/mol, ΔE = -129 ± 3 kJ/mol

C#C[C@H](C)[C@:1](C)(N)[CH2:2][NH2:3] → C#C[C@H](C)[C@H:1](C)N.[CH2:2]=[NH:3] (fragmentation): broken C1–C2, N3–H4; formed C1–H4; barrier 433 ± 3 kJ/mol, ΔE = +100 ± 3 kJ/mol

C[C@H]1CNC[C@@H:1]([OH:2])[S:3][C@@H]1C → C[C@@H](CNC[CH:1]=[O:2])[C@@H](C)[SH:3] (rearrangement): broken C1–S3, O2–H4; formed S3–H4; barrier 210 ± 3 kJ/mol, ΔE = +43 ± 3 kJ/mol

C[C@H]1S[C@H](O)C[NH:3][CH2:2][C@@H:1]1C → C[C@@H](S[C@H](O)C[N:3]=[CH2:2])[CH2:1]C (rearrangement): broken C1–C2, N3–H4; formed C1–H4; barrier 446 ± 3 kJ/mol, ΔE = +60 ± 3 kJ/mol

CC(S)C(=[CH2:1])[O:2][C:3](C)(C)[CH2:4]N → CC(S)C([CH3:1])=[O:2].C[C:3](C)=[CH:4]N (fragmentation): broken O2–C3, C4–H5; formed C1–H5; barrier 186 ± 3 kJ/mol, ΔE = -3 ± 3 kJ/mol

CC(S)[C:2](=[CH2:1])[O:3]C(C)(C)CN → CC(C)(CN)[OH:3].CC(S)[C:2]#[CH:1] (fragmentation): broken C1–H4, C2–O3; formed O3–H4; barrier 345 ± 3 kJ/mol, ΔE = +125 ± 3 kJ/mol

C[C@H]1O[CH:1]=C(OCF)[C@@H:2]1[Br:3] → C[C@H]1O[C@H:1]([Br:3])C(OCF)=[CH:2]1 ([1,3] shift of a group): broken C2–Br3; formed C1–Br3; barrier 129 ± 3 kJ/mol, ΔE = -16 ± 3 kJ/mol

C[C@H:1]1[O:2]C=C(OCF)[C@@H:3]1[Br:4] → C[CH:1](/[CH:3]=C(\C=[O:2])OCF)[Br:4] (rearrangement): broken C1–O2, C3–Br4; formed C1–Br4; barrier 176 ± 3 kJ/mol, ΔE = +8 ± 3 kJ/mol

C[C@H:1]1[O:2]C=C(OCF)[C@@H:3]1Br → C[CH2:1]/[C:3](Br)=C(\C=[O:2])OCF (rearrangement): broken C1–O2, C3–H4; formed C1–H4; barrier 291 ± 3 kJ/mol, ΔE = +13 ± 3 kJ/mol

FCOC1=C[O:3][C@H:2]([CH3:1])[C@H]1Br → FCO/C(=C/[OH:3])C(Br)[CH:2]=[CH2:1] (rearrangement): broken C1–H4, C2–O3; formed O3–H4; barrier 291 ± 3 kJ/mol, ΔE = +55 ± 3 kJ/mol

FCO[C:4]1=C[O:3][C@H:2]([CH3:1])[C@H]1Br → FCO[C@@H:4](C=[O:3])[C@H](Br)[CH:2]=[CH2:1] (rearrangement): broken C1–H5, C2–O3; formed C4–H5; barrier 325 ± 3 kJ/mol, ΔE = +33 ± 3 kJ/mol

C[C@H]1[O:1]C=C(OCF)[C@@H:2]1Br → CC1[OH+:1]C=C(OCF)[C-:2]1Br (hydrogen shift): broken C2–H3; formed O1–H3; barrier 370 ± 3 kJ/mol, ΔE = +325 ± 3 kJ/mol

CC/C(=[CH:1]\C)[C@@:2]1(Cl)[CH2:3][C@@H:4]1Cl → CCC([CH2:1]C)=[C:2](Cl)/[CH:3]=[CH:4]/Cl (rearrangement): broken C2–C4, C3–H5; formed C1–H5; barrier 223 ± 9 kJ/mol, ΔE = -54 ± 3 kJ/mol

CC/C(=[CH:1]\C)[C@@:2]1(Cl)[CH2:3][C@@H:4]1Cl → CCC([CH2:1]C)=[C:2](Cl)[C:4](Cl)=[CH2:3] (rearrangement): broken C2–C3, C4–H5; formed C1–H5; barrier 234 ± 9 kJ/mol, ΔE = -43 ± 3 kJ/mol

CC/C(=C\[CH3:1])[C@@:2]1([Cl:3])C[C@@H]1Cl → CC/C(C=[CH2:1])=[C:2]1\CC1Cl.[ClH:3] (loss of hydrogen chloride): broken C1–H4, C2–Cl3; formed Cl3–H4; barrier 259 ± 3 kJ/mol, ΔE = +96 ± 3 kJ/mol

C/C=C(\CC)[C@@:1]1(Cl)[CH2:2][C@@H:3]1Cl → C/C=C(\CC)[CH:1](Cl)[C:3](Cl)=[CH2:2] (rearrangement): broken C1–C2, C3–H4; formed C1–H4; barrier 281 ± 3 kJ/mol, ΔE = -42 ± 3 kJ/mol

C/C=C(\CC)[C@@:1]1(Cl)[CH2:2][C@@H:3]1Cl → C/C=C(CC)/[C:1](Cl)=[C:3](\Cl)[CH3:2] (rearrangement): broken C1–C2, C3–H4; formed C2–H4; barrier 285 ± 9 kJ/mol, ΔE = -52 ± 3 kJ/mol

C/C=C(\CC)[C@@]1(Cl)[CH2:1][C@@H:2]1[Cl:3] → C/C=C(\CC)C1(Cl)[CH:1]=[CH:2]1.[ClH:3] (loss of hydrogen chloride): broken C1–H4, C2–Cl3; formed Cl3–H4; barrier 341 ± 3 kJ/mol, ΔE = +153 ± 3 kJ/mol